Computed reactions, easiest found (gas phase, no zero-point energy; relative to separate molecules; products apart, ions in contact; closed-shell steps only; from a machine-learned potential)

reaction, reaction energy, barrier (kcal/mol)
C=C1CCC=N1.OC(O)CCl >> C[C@@]1(O[C@@H](O)CCl)CCC=N1  -20.2 ± 0.8  46.1 ± 0.8
COC1=C(O)C(Br)CC1=O >> C[O+]=C1C(=O)CCC1=O.[Br-]  +47.9 ± 2.1  56.0 ± 2.1
COC1=C(O)C(Br)CC1=O >> C.O=C1CC(Br)C(=O)C1=O  +15.1 ± 0.7  67.5 ± 2.1
COC1=C(O)C(Br)CC1=O >> COC1=C(O)C(Br)C=C1O  +16.6 ± 0.7  76.3 ± 0.7
COC1=C(O)C(Br)CC1=O >> CO[C@@]12C(=O)C[C@]1(Br)[C@@H]2O  +41.1 ± 0.7  82.8 ± 2.1
COC1=C(O)C(Br)CC1=O >> CO/C=C(\O)C(Br)C=C=O  +32.4 ± 0.7  84.7 ± 0.7
COC1=C(O)C(Br)CC1=O >> COC1=C(O)CC(Br)C1=O  +1.2 ± 0.7  87.4 ± 0.7
COC1=C(O)C(Br)CC1=O >> COC(=C=O)C(=O)CCBr  +25.7 ± 0.7  96.3 ± 0.7
COC1=C(O)C(Br)CC1=O >> COC1=C(O)CC(Br)=C1O  +18.0 ± 0.7  96.5 ± 0.7
CC=C=C(C)COC(O)O >> CC=C=C(C)CO.O=CO  +2.0 ± 0.4  40.3 ± 0.4
CC=C=C(C)COC(O)O >> CC=C=C(C)COC=O.O  -1.0 ± 0.4  45.8 ± 0.4
CC=C=C(C)COC(O)O >> C=C(C)/C=C\C.O=C(O)O  -28.5 ± 0.4  48.4 ± 0.4
CC=C=C(C)COC(O)O >> C/C=C\C1(C)COC1(O)O  -14.3 ± 0.4  55.8 ± 2.0
CC=C=C(C)COC(O)O >> C/C=C/[C@@]1(C)CO[C@@H](O)O1  -22.0 ± 0.4  57.7 ± 0.5
CC=C=C(C)COC(O)O >> C=C(C)C#CC.OC(O)O  +10.9 ± 0.4  71.2 ± 0.5
CCC(CO)CN=O >> CCC(C=O)CNO  -13.2 ± 0.6  43.9 ± 0.6
CCC(CO)CN=O >> CCC(/C=N/O)CO  -17.7 ± 0.6  61.6 ± 0.6
CCC(CO)CN=O >> C=C(CC)CN=O.O  +10.7 ± 0.6  72.6 ± 0.6
CCC(CO)CN=O >> CC/C=C/N=O.CO  +21.1 ± 0.6  86.1 ± 0.6
CCC(CO)CN=O >> OCC1CCN(O)C1  -16.9 ± 0.6  88.0 ± 0.6
CCC(CO)CN=O >> C=O.CCCCN=O  +18.8 ± 0.6  94.2 ± 0.6
CC#CC1CN1CNC >> CC=C=CC/N=C\NC  -22.4 ± 0.6  37.9 ± 0.7
CC#CC1CN1CNC >> CC#CC(C)/N=C/NC  -28.7 ± 0.6  65.7 ± 2.1
CC#CC1CN1CNC >> CC1=CC2CN2CN1C  -32.4 ± 0.6  81.2 ± 0.7
Cn1[c-][n+](C)cc1S(C)=O >> [CH2-][S+](O)c1c[n+](C)[c-]n1C  +28.9 ± 0.7  50.6 ± 0.7
Cn1[c-][n+](C)cc1S(C)=O >> C=S=O.Cn1[c-][n+](C)cc1  +14.0 ± 0.7  75.5 ± 0.7
Cn1[c-][n+](C)cc1S(C)=O >> [CH2-][N+]#CN(C)/C=[C-]\[S+](C)O  +69.4 ± 0.7  99.1 ± 0.7
Cn1[c-][n+](C)cc1S(C)=O >> CN1[C]N2CC2[C-]1[S+](C)O  +62.4 ± 0.7  104.2 ± 0.7
CC1=CCC1Cl.N=C(O)OC=S >> CC1=C(Cl)C[C@@H]1[C@@H](S)OC(=N)O  -23.0 ± 0.8  24.5 ± 0.8
CC1=CCC1Cl.N=C(O)OC=S >> CC1=C(Cl)C[C@@H]1[C@@](N)(O)OC=S  -23.6 ± 0.9  42.8 ± 0.8
O=C(O)C/C=C/P >> O=C(O)CCC=P  -1.2 ± 0.5  60.2 ± 0.5
O=C(O)C/C=C/P >> O=C1CCC(P)O1  -5.8 ± 0.5  72.6 ± 0.5
O=C(O)C/C=C/P >> OC(O)=C/C=C/P  +20.5 ± 0.5  74.5 ± 0.5
O=C(O)C/C=C/P >> O.O=C=C/C=C/P  +33.9 ± 0.5  75.5 ± 0.5
O=C(O)C/C=C/P >> C/C=C/P.O=C=O  -5.5 ± 0.5  75.8 ± 0.5
C=CB(S)[C@@H]1N[C@@H]1C >> C=C/[B-](S)=C\[NH+]=C/C  +0.2 ± 0.6  44.4 ± 0.6
C=CB(S)[C@@H]1N[C@@H]1C >> C[C@H]1SB1[C@@H]1N[C@@H]1C  +5.6 ± 0.6  51.2 ± 2.1
C=CB(S)[C@@H]1N[C@@H]1C >> C=CB(S)CC(C)=N  -19.0 ± 0.6  56.8 ± 2.1
C=CB(S)[C@@H]1N[C@@H]1C >> C=CB(S)C(N)C=C  -6.6 ± 0.6  72.3 ± 0.6
C=CB(S)[C@@H]1N[C@@H]1C >> C[C@@H]1[C@@H]2B(S)CCN12  -9.5 ± 0.6  90.9 ± 0.6
C=CB(S)[C@@H]1N[C@@H]1C >> C[C@@H]1[C@@H]2B(S)[C@H](C)N12  +12.3 ± 0.6  93.1 ± 0.6
C/C=C/P >> CC1CP1  -3.6 ± 0.3  50.6 ± 2.0
C/C=C/P >> CCC=P  -0.4 ± 0.3  60.5 ± 0.3
C/C=C/P >> C=CC=P.[H][H]  +32.0 ± 0.3  73.8 ± 0.3
C/C=C/P >> C=CCP  +1.1 ± 0.3  83.0 ± 0.3
NC#CCS.S=C1CCC=N1 >> N=C=C(CS)C1CCC(=S)N1  -45.4 ± 0.8  12.4 ± 0.8
C=CC(CCl)OC(C)=N >> CC(=O)NC/C=C/CCl  -15.8 ± 0.6  39.2 ± 0.6
C=CC(CCl)OC(C)=N >> C=C/C=C\Cl.CC(N)=O  +0.5 ± 0.6  50.0 ± 0.6
C=CC(CCl)OC(C)=N >> CC1=N[C@@H](C)[C@@H](CCl)O1  -18.0 ± 0.6  55.7 ± 0.7
C=CC(CCl)OC(C)=N >> CC(=O)N[C@@H]1C[C@H]1CCl  -10.1 ± 0.6  56.5 ± 0.6
C=CC(CCl)OC(C)=N >> C=CC(O)CCl.CC#N  +9.2 ± 0.6  64.4 ± 0.6
C=CC(CCl)OC(C)=N >> C=C=CCCl.CC(=N)O  +25.7 ± 0.6  80.5 ± 0.6